Calculated relative energies of isomers, kJ/mol (gas phase, no zero-point energy; best shapes found; machine-learned potential, ±1.3 kJ/mol)

C#CCCC(=O)C=C < C#CCCC(=C)C=O < C1=C2CC=C(CC2)O1
0, 6, 356